Calculated reaction path (electronic energies, gas phase; from a machine-learned potential, ±2 kJ/mol)

CCC(=C=O)C#CC(O)O → CCC(=C=O)C#CC=O.O (loss of water)

Reactant (Å):
C 1.5 -0.7 -2.0
C 0.1 -0.1 -2.2
C -0.2 1.0 -1.1
C -0.3 2.2 -1.5
O -0.5 3.3 -1.8
C -0.3 0.6 0.2
C -0.4 0.2 1.4
C -0.5 -0.2 2.8
O -1.8 -0.0 3.2
O -0.2 -1.6 2.8
H 2.3 0.0 -2.1
H 1.6 -1.1 -1.0
H 1.7 -1.5 -2.7
H 0.1 0.4 -3.2
H -0.6 -0.8 -2.2
H 0.1 0.4 3.4
H -2.4 -0.4 2.6
H -0.2 -1.8 3.7

Transition state (Å), 190 kJ/mol above it:
C 1.5 -0.7 -2.0
C 0.1 -0.1 -2.2
C -0.2 0.9 -1.1
C -0.4 2.2 -1.5
O -0.6 3.3 -1.8
C -0.2 0.6 0.2
C -0.2 0.3 1.4
C -0.1 -0.2 2.8
O -1.7 -0.4 3.3
O 0.2 -1.4 3.0
H 2.2 0.0 -2.1
H 1.6 -1.2 -1.0
H 1.6 -1.5 -2.8
H -0.0 0.3 -3.2
H -0.7 -0.9 -2.1
H 0.2 0.6 3.5
H -2.3 -0.5 2.6
H -1.0 -1.4 3.4

Product (Å), at 4 kJ/mol:
C 1.9 -0.7 -2.1
C 0.8 0.2 -2.5
C 0.3 1.1 -1.5
C 0.5 2.4 -1.6
O 0.6 3.6 -1.8
C -0.2 0.7 -0.2
C -0.6 0.2 0.8
C -1.2 -0.3 2.0
O -2.3 -0.8 4.8
O -1.3 -1.5 2.3
H 2.8 -0.2 -1.8
H 1.6 -1.3 -1.2
H 2.2 -1.5 -2.9
H 1.1 0.7 -3.4
H -0.1 -0.4 -2.8
H -1.4 0.5 2.8
H -2.7 -1.5 5.5
H -2.0 -1.4 4.1

Changing bonds at start, saddle and product (Å; atoms numbered as listed): C8–O9 1.40, 1.71, 3.09; O10–H18 0.96, 1.30, 1.95; O9–H18 2.47, 1.18, 0.97


CC(=O)NC1CCOC1=O → C/C(O)=N\C1CCOC1=O ([1,3] hydrogen shift)

Reactant (Å):
C -1.6 1.7 0.1
O -0.7 2.4 0.9
C 0.4 1.7 1.2
O 1.3 2.1 1.8
C 0.2 0.3 0.7
C -1.3 0.2 0.4
N 1.1 0.1 -0.5
C 1.4 -1.1 -1.1
C 0.6 -2.3 -0.7
O 2.3 -1.1 -1.8
H -2.6 2.0 0.4
H -1.4 2.0 -0.9
H 0.5 -0.4 1.5
H -1.5 -0.4 -0.5
H -1.8 -0.1 1.2
H 1.8 0.8 -0.6
H 1.1 -3.2 -1.0
H -0.3 -2.3 -1.4
H 0.2 -2.3 0.3

Transition state (Å), 176 kJ/mol above it:
C -1.5 1.7 0.1
O -0.6 2.5 0.9
C 0.4 1.7 1.4
O 1.3 2.1 2.0
C 0.2 0.3 0.8
C -1.3 0.3 0.5
N 1.0 0.1 -0.3
C 1.2 -1.0 -1.0
C 0.6 -2.3 -0.9
O 2.0 -0.7 -2.0
H -2.5 2.1 0.4
H -1.3 1.9 -0.9
H 0.5 -0.4 1.6
H -1.6 -0.4 -0.2
H -1.9 0.0 1.4
H 1.9 0.4 -1.3
H 1.3 -3.1 -1.0
H -0.2 -2.4 -1.7
H 0.1 -2.4 0.1

Product (Å), at 23 kJ/mol:
C -1.7 1.9 0.2
O -0.6 2.1 1.1
C 0.0 0.9 1.3
O 1.0 0.8 2.0
C -0.6 -0.1 0.3
C -2.0 0.5 0.1
N 0.2 -0.2 -0.9
C 1.3 -0.9 -0.9
C 1.9 -1.7 0.1
O 2.0 -0.9 -2.1
H -2.5 2.5 0.5
H -1.3 2.4 -0.8
H -0.6 -1.1 0.8
H -2.3 0.2 -0.9
H -2.7 0.1 0.8
H 1.5 -0.3 -2.7
H 2.9 -1.5 0.2
H 1.8 -2.8 -0.2
H 1.4 -1.6 1.1

Bond lengths, start to saddle to product (Å; atoms in order): N7–H16 1.01, 1.32, 2.22; O10–H16 2.39, 1.33, 0.97


NC1CC=CC[SiH2]1 → C1=CC[SiH2]C=C1.N (loss of ammonia)

Reactant (Å):
N -0.5 1.9 0.5
C 0.7 1.0 0.6
C 1.2 0.7 -0.8
C 0.3 -0.2 -1.6
C -0.6 -1.1 -1.2
C -1.0 -1.4 0.3
Si 0.3 -0.6 1.4
H -0.9 2.0 1.4
H -1.2 1.5 -0.1
H 1.5 1.6 1.1
H 1.2 1.7 -1.4
H 2.2 0.3 -0.8
H 0.4 -0.2 -2.7
H -1.1 -1.7 -1.9
H -1.1 -2.4 0.5
H -2.0 -1.0 0.5
H 1.5 -1.5 1.6
H -0.3 -0.3 2.8

Transition state (Å), 252 kJ/mol above it:
N -0.4 1.9 0.5
C 0.8 0.8 0.6
C 1.1 0.7 -0.8
C 0.6 -0.4 -1.6
C -0.4 -1.3 -1.3
C -1.0 -1.4 0.1
Si 0.2 -0.8 1.4
H -0.3 2.7 1.1
H -1.3 1.5 0.6
H 1.5 1.3 1.2
H 0.0 1.9 -0.6
H 2.1 1.0 -1.1
H 0.9 -0.4 -2.6
H -0.7 -2.0 -2.0
H -1.4 -2.4 0.3
H -2.0 -0.8 0.2
H 1.3 -1.7 1.5
H -0.5 -0.6 2.7

Product (Å), at 16 kJ/mol:
N -1.4 2.2 0.1
C 1.5 0.2 0.7
C 1.7 0.2 -0.6
C 0.9 -0.7 -1.5
C -0.2 -1.3 -1.2
C -1.0 -1.2 0.1
Si 0.2 -0.8 1.5
H -0.4 2.0 -0.2
H -1.3 2.6 1.1
H 2.2 0.9 1.3
H -1.7 3.0 -0.5
H 2.5 0.7 -1.1
H 1.3 -0.8 -2.5
H -0.7 -1.9 -2.0
H -1.5 -2.1 0.3
H -1.7 -0.4 -0.0
H 0.8 -2.0 2.1
H -0.5 -0.1 2.6

Bond lengths, start to saddle to product (Å; atoms in order): N1–C2 1.48, 1.55, 3.56; C3–H11 1.09, 1.66, 4.43; N1–H11 2.56, 1.18, 1.01